Isomers, calculated energies in kcal/mol (gas phase, no zero-point energy; best shapes found; ±0.5 kcal/mol)

| isomer | energy |
|---|---|
| O=C1CCSCC1 | 0.0 |
| CC1SCCC1=O | 0.1 |
| OC1=CCSCC1 | 10.1 |
| C=CC(=O)CCS | 18.2 |
| CCSCC=C=O | 24.7 |
| C=CSCCC=O | 25.4 |